Easiest reactions found, calculated (gas phase, electronic energies; reactants and products apart; closed-shell steps only)

Reactions of CC1=CN1CCl.OC1=CCN1

| product | reaction energy (kcal/mol) | barrier (kcal/mol) | kind |
|---|---|---|---|
| CC1(C2CNC2=O)[CH-][NH+]1CCl | -45.1 ± 0.8 | 6.2 ± 0.8 | addition |
| C[C-]1C(C2CNC2=O)[NH+]1CCl | -40.9 ± 0.8 | 8.0 ± 0.8 | addition |
| C[C@H]1[C@H]([C@@H]2CNC2=O)N1CCl | -90.7 ± 0.8 | 12.4 ± 0.8 | addition |

Reactions of O=C1[C@H](CO)CC[C@H]1C(F)(F)F

| product | reaction energy (kcal/mol) | barrier (kcal/mol) | kind |
|---|---|---|---|
| C=O.OC1=CCCC1C(F)(F)F | 30.8 ± 0.8 | 40.3 ± 0.8 | loss of formaldehyde |
| O[C@]12OC[C@@H]1CC[C@H]2C(F)(F)F | 44.5 ± 0.8 | 71.5 ± 0.9 |  |
| F.O=C1C(=C(F)F)CCC1CO | 26.9 ± 0.8 | 74.6 ± 0.8 | loss of hydrogen fluoride |
| OCC1CCC(C(F)(F)F)=C1O | 8.6 ± 0.8 | 77.2 ± 0.8 | [1,3] hydrogen shift |
| OCC1=C(O)C(C(F)(F)F)CC1 | 9.6 ± 0.8 | 79.3 ± 0.8 | [1,3] hydrogen shift |

Reactions of NC[C@H]1CC[C@@H](c2ccccc2)C1=O

| product | reaction energy (kcal/mol) | barrier (kcal/mol) | kind |
|---|---|---|---|
| CCC(C(=O)/C=C/N)c1ccccc1 | 6.1 ± 1.0 | 88.5 ± 2.2 |  |